Isomers by computed energy, kJ/mol (gas phase, electronic energies; best shapes found; from a machine-learned potential, ±3 kJ/mol)

CO[C@H]1C[C@@H](S)CO1 < COCC(S)CC=O < CO/C=C/C(S)CO
0, 29, 58

---

Cc1cccnc1N=[N+]=[N-] < C=C1C=CC=N/C1=N/N=N < C[C@]12C3=NC=C[C@H]1N=NN32
0, 189, 327